Computed barriers and reaction energies (electronic energies, gas phase; reactants and products apart; closed-shell steps only; from a machine-learned potential)

C[C@H](CS)[C@:1]1(C)[CH2:2][S:3]1 → CC(CS)/[C:1](C)=[CH:2]/[SH:3] (rearrangement): broken C1–S3, C2–H4; formed S3–H4; Ea = 56 ± 2 kcal/mol, ΔE = 4 ± 1 kcal/mol

C[C@@H:1](CS)[C@@:2]1(C)C[S:3]1 → C/[C:1](CS)=[C:2](/C)C[SH:3] (rearrangement): broken C1–H4, C2–S3; formed S3–H4; Ea = 57 ± 1 kcal/mol, ΔE = 4 ± 1 kcal/mol

C[C@@H](CS)[C@@:1]1([CH3:2])C[S:3]1 → CC(CS)[C:1](C[SH:3])=[CH2:2] (rearrangement): broken C1–S3, C2–H4; formed S3–H4; Ea = 59 ± 1 kcal/mol, ΔE = 7 ± 1 kcal/mol

C[C@@]1([C@H:1](C)[CH2:2][SH:3])CS1 → CC1([CH2:1]C)CS1.[CH2:2]=[S:3] (fragmentation): broken C1–C2, S3–H4; formed C1–H4; Ea = 80 ± 1 kcal/mol, ΔE = 27 ± 1 kcal/mol

---

O=CC(F)C[OH:1].O[N:2]1CN=[CH:3]1 → O=CC(F)C[O:1]/[CH:3]=N/C[NH:2]O (two become one): broken O1–H4, N2–C3; formed O1–C3, H4–N2; Ea = 45 ± 1 kcal/mol, ΔE = -32 ± 1 kcal/mol

---

CCC[CH2:1][C:2](=S)[Br:3] → CCC[CH:1]=[C:2]=S.[BrH:3] (loss of hydrogen bromide): broken C1–H4, C2–Br3; formed Br3–H4; Ea = 43 ± 1 kcal/mol, ΔE = 24 ± 1 kcal/mol

CCC[CH2:1]C(Br)=[S:2] → CCC/[CH:1]=C(\Br)[SH:2] (rearrangement): broken C1–H3; formed S2–H3; Ea = 60 ± 1 kcal/mol, ΔE = 6 ± 1 kcal/mol

CCC[CH2:1]C(Br)=[S:2] → CCC/[CH:1]=C(/Br)[SH:2] ([1,3] hydrogen shift): broken C1–H3; formed S2–H3; Ea = 64 ± 1 kcal/mol, ΔE = 6 ± 1 kcal/mol

C[CH2:1]CC[C:2](=S)[Br:3] → C[CH:1]1CC[C:2]1=S.[BrH:3] (loss of hydrogen bromide): broken C1–H4, C2–Br3; formed C1–C2, Br3–H4; Ea = 67 ± 1 kcal/mol, ΔE = 22 ± 1 kcal/mol

S=[C:2](CCC[CH3:1])[Br:3] → S=[CH:2]CCC[CH2:1][Br:3] (rearrangement): broken C1–H4, C2–Br3; formed C1–Br3, C2–H4; Ea = 73 ± 1 kcal/mol, ΔE = 4 ± 1 kcal/mol

---

CCC(N)[N:1]([O:2]C)[S:3][SiH3:4] → CCC(N)[N:1]=[S:3].C[O:2][SiH3:4] (fragmentation): broken N1–O2, S3–Si4; formed O2–Si4; Ea = 33 ± 1 kcal/mol, ΔE = -13 ± 2 kcal/mol

CCC(N)[N:1](OC)S[SiH3:2] → CCC(N)[NH+:1](OC)S[SiH2-:2] ([1,3] hydrogen shift): broken Si2–H3; formed N1–H3; Ea = 47 ± 1 kcal/mol, ΔE = 40 ± 1 kcal/mol

CO[N:3](S[SiH3])[CH:2](N)[CH2:1]C → C/[CH:1]=[CH:2]/N.CO[NH:3]S[SiH3] (fragmentation): broken C1–H4, C2–N3; formed N3–H4; Ea = 60 ± 1 kcal/mol, ΔE = 23 ± 1 kcal/mol

---

C[C:3](=C=[C:4](C)C)[O:2][CH3:1] → C[C:3]#C[CH:4](C)C.[CH2:1]=[O:2] (loss of formaldehyde): broken C1–H5, O2–C3; formed C4–H5; Ea = 51 ± 1 kcal/mol, ΔE = 14 ± 1 kcal/mol

CC(C)=[C:3]=C(C)[O:2][CH3:1] → CC(=[O:2])[C:3](=C(C)C)[CH3:1] ([1,3] shift of a group): broken C1–O2; formed C1–C3; Ea = 66 ± 1 kcal/mol, ΔE = -32 ± 1 kcal/mol

CC(=C=[C:2](C)[O:1]C)[CH3:3] → CC(C#[C:2]C)=[CH2:3].C[OH:1] (loss of methanol): broken O1–C2, C3–H4; formed O1–H4; Ea = 71 ± 1 kcal/mol, ΔE = 18 ± 1 kcal/mol

CC(C)=C=[C:2]([O:1]C)[CH3:3] → CC(C)=C=[C:2]=[CH2:3].C[OH:1] (loss of methanol): broken O1–C2, C3–H4; formed O1–H4; Ea = 80 ± 1 kcal/mol, ΔE = 28 ± 1 kcal/mol

---

CC[N:3](C=[C:4](C)C)[CH:2](C)[CH2:1]C → C/[CH:1]=[CH:2]/C.CC/[N:3]=C/[CH:4](C)C (fragmentation): broken C1–H5, C2–N3; formed C4–H5; Ea = 50 ± 1 kcal/mol, ΔE = 12 ± 1 kcal/mol

CC[CH:1]([CH3:2])[N:3](C=[C:4](C)C)CC → CC/[N:3]=C\[CH:4](C)C.CC[CH:1]=[CH2:2] (fragmentation): broken C1–N3, C2–H5; formed C4–H5; Ea = 61 ± 1 kcal/mol, ΔE = 18 ± 1 kcal/mol